Easiest reactions found, calculated (gas phase, electronic energies; products apart; closed-shell steps only; machine-learned potential)

reaction, barrier, reaction energy (eV)
C=C1NC=C(C)OC1=C>>C=C1OC(C)=CN=C1C,2.53 ± 0.03,-0.51 ± 0.03
C=C1NC=C(C)OC1=C>>C=C1OC2(C)C=[NH+][C-]1C2,3.17 ± 0.03,2.38 ± 0.03
C=C1NC=C(C)OC1=C>>C=C=C=C.CC(=O)C=N,3.62 ± 0.03,1.99 ± 0.03
CC#CO[C@](N)(F)[C@H](C)S>>CC(S)C(=N)F.CC=C=O,1.06 ± 0.03,-0.49 ± 0.03
CC#CO[C@](N)(F)[C@H](C)S>>C/C(S)=C(\N)F.CC=C=O,1.58 ± 0.03,-0.07 ± 0.03
CC#CO[C@](N)(F)[C@H](C)S>>C[C@H]1[C]O[C@](N)(F)[C@H](C)S1,1.93 ± 0.03,0.44 ± 0.03
CC#CO[C@](N)(F)[C@H](C)S>>CC#COC(=N)C(C)S.F,1.95 ± 0.03,0.56 ± 0.03
CC#CO[C@](N)(F)[C@H](C)S>>C[C-]1C2OC(N)(F)C(C)[S+]12,2.29 ± 0.09,0.90 ± 0.03
COCC1CC[C+]1c1ccc(C(F)(F)F)cc1>>C=[O+]C[C@H]1CC[C@@H]1c1ccc(C(F)(F)F)cc1,0.67 ± 0.05,0.37 ± 0.05
C=C(S)[C@H](N)CN[C@@H](C)N>>C=C(S)C(N)CN.CC=N,2.71 ± 0.03,0.75 ± 0.03
C=C(S)[C@H](N)CN[C@@H](C)N>>C[C@@H](N)[C@]1(S)CNC[C@H]1N,3.35 ± 0.03,-0.41 ± 0.03
C=C(S)[C@H](N)CN[C@@H](C)N>>C=C(S)C=N.CNC(C)N,4.46 ± 0.03,0.90 ± 0.03